Calculated barriers (electronic energies, gas phase; relative to separate molecules; from a machine-learned potential, ±0.8 kcal/mol)

Start: CCOC1=NC1.N=NCCOO
  CCOC1(N(N)CCOO)C=N1   barrier 35 kcal/mol  (addition)